Easiest computed reactions found for Fc1ccc(C2CS2)cc1, by partner (gas phase, electronic energies; relative to separate molecules; machine-learned potential)

| partner | products | barrier (eV) | reaction energy (eV) |
|---|---|---|---|
| vinyl alcohol | O=CC[C@@H]1CC(F)=CC=C1[C@@H]1CS1 | 1.94 ± 0.04 | 0.04 ± 0.04 |
| borane | B[C@@H]1C=C(F)C=C[C@H]1[C@@H]1CS1 | 0.59 ± 0.04 | -0.05 ± 0.04 |
| 1,3-butadiene | C/C=C\CC1(c2ccc(F)cc2)CS1 | 2.15 ± 0.10 | -1.05 ± 0.04 |
| formonitrile oxide | F[C@@]12C=CC([C@@H]3CS3)=C[C@@H]1ON=C2 | 1.14 ± 0.04 | -0.54 ± 0.04 |
| hydrogen fluoride | FCC(S)c1ccc(F)cc1 | 2.22 ± 0.03 | -0.31 ± 0.03 |
| 2-methoxybutadiene | CO/C(C)=C/Cc1cc(F)ccc1C1CS1 | 1.99 ± 0.05 | -0.97 ± 0.05 |
| 1-methoxybutadiene | C=C[C@@H]1[C@@H](OC)[C@@H]2C=C([C@@H]3CS3)[C@H]1C=C2F | 1.74 ± 0.05 | 0.30 ± 0.05 |
| phosphaethene | F[C@]12C=C[C@]([C@@H]3CS3)(C=C1)PC2 | 0.84 ± 0.04 | -0.36 ± 0.04 |